Calculated reaction path (electronic energies, gas phase; ±1.3 kJ/mol)

CCC(=O)CC=O → C=COC(=O)CC ([1,3] shift of a group)

Reactant (Å):
O -1.8 1.0 0.3
C -0.8 0.3 0.1
C -0.9 -0.9 -0.8
C -0.8 -2.2 -0.1
O -0.6 -2.3 1.1
C 0.5 0.6 0.8
C 1.1 1.8 0.1
H -0.0 -0.9 -1.6
H -1.8 -0.9 -1.4
H -0.8 -3.1 -0.8
H 1.2 -0.3 0.7
H 0.3 0.8 1.8
H 0.5 2.7 0.2
H 2.1 2.1 0.6
H 1.3 1.6 -0.9

Transition state (Å), 224 kJ/mol above it:
O -1.8 0.5 0.7
C -0.8 0.0 0.5
C -0.5 -1.0 -1.3
C -1.0 -2.0 -0.4
O -0.8 -1.8 0.8
C 0.6 0.5 0.9
C 0.9 1.8 0.2
H 0.5 -0.7 -1.2
H -0.9 -1.0 -2.3
H -1.6 -2.9 -0.7
H 1.3 -0.3 0.7
H 0.6 0.6 2.0
H 0.2 2.6 0.5
H 1.9 2.1 0.5
H 0.9 1.7 -0.9

Product (Å), at 0 kJ/mol:
O -0.3 0.9 -0.8
C -0.0 0.1 0.0
C -1.7 -1.2 -2.1
C -1.3 -1.8 -0.9
O -0.4 -1.2 0.0
C 0.9 0.3 1.2
C 1.3 1.8 1.3
H -1.5 -0.2 -2.4
H -2.3 -1.9 -2.7
H -1.5 -2.8 -0.6
H 1.8 -0.3 1.1
H 0.4 -0.0 2.1
H 0.4 2.4 1.5
H 2.0 1.9 2.1
H 1.8 2.1 0.4

Changing bonds at start, saddle and product (Å; atoms numbered as listed): C2–C3 1.52, 2.12, 2.98; C2–O5 2.79, 1.85, 1.36